Isomers, calculated energies in kcal/mol (gas phase, electronic energies; best shapes found)

CC/C=C1/COC(C)C1  0.0
C/C=C/C(=C\CC)CO  8.1 ± 0.4
C/C=C\[C@@]1(CO)C[C@@H]1C  18.4 ± 0.4
CC[C@@H]1C(CO)=C[C@@H]1C  18.7 ± 0.4

---

CC1(C#CCl)OC=CO1  0.0
CC1=C=C(Cl)C(C=O)O1  6.5 ± 0.7
CC1(C#CCl)O[C]CO1  35.2 ± 0.7

---

CC(N)CNC(N)=O  0.0
NCC(N)CC(N)=O  7.0 ± 0.6
N[C@@H]1CN[C@@](N)(O)C1  19.0 ± 0.6

---

CC1=CC(=O)C1(C)Br  0.0
CC(=C=O)/C=C(/C)Br  4.7 ± 0.6
CC(=C=O)/C(C)=C\Br  6.5 ± 0.6
CC1=CC1(C)C(=O)Br  20.2 ± 0.6
C=C=C/C(C)=C(\O)Br  24.6 ± 0.6

---

C=NC(F)C(=C)C[SiH2]F  0.0
F[C@@H]1N2CC[C@@]1(F)C[SiH2]2  11.5 ± 0.6
FC/N=C/C1(F)C[SiH2]C1  40.6 ± 0.6
C=NC(F)C1(F)C[SiH2]C1  41.3 ± 0.6

---

CC(S)C1=COCS1  0.0
CC(=S)/C=C\OCS  9.6 ± 0.6
CC(S)=C=COCS  28.0 ± 0.6

---

CC(=O)CNCO  0.0
CC(O)/C=N/CO  7.1 ± 0.5
C=N[C@@H](O)[C@H](C)O  7.4 ± 0.5
C/C(O)=C\NCO  10.8 ± 0.5

---

CC#CC(=C=S)C/C=N/C  0.0
CC#CC(=C=S)C/C=N\C  3.6 ± 0.7
CC#CC#CSC/C=N/C  10.0 ± 0.7
CC1=C=C=CS[C@@H]2[C@H]1N2C  27.4 ± 0.7
CC#CC#CSC1CN1C  28.5 ± 0.7
CC=C=C=C1SC12CN2C  36.2 ± 0.7

---

CC/C(C)=C1\CSNC1O  0.0
C=C(/C(O)=N/S)C(C)CC  0.4 ± 2.1
C=C(/C(O)=N\S)C(C)CC  2.2 ± 2.1
C=C([C@H](C)CC)[C@@H](O)N=S  28.8 ± 2.1

---

BOC1C=C(SC)C(=O)O1  0.0
BOC(=O)CC(=C=O)SC  11.1 ± 0.7
[BH3-]OC1=C/C(=[S+]/C)C(=O)O1  29.9 ± 0.7